Computed activation energies (gas phase, electronic energies; relative to separate molecules; closed-shell steps only)

product, barrier (kcal/mol)

**CC1=C(N)NO1.CN1CC1S**
CN1C[C@@H]1S[C@@]1(C)ON[C@@H]1N	24.3 ± 0.8


**N/C(CPF)=C(/S)CS**
C=C(S)C(=N)CPF.S	35.6 ± 0.6
N[C@@]1(CPF)S[C@H]1CS	39.6 ± 0.6
N[C@@H]1CP(F)[C@@]1(S)CS	55.3 ± 0.6
C=C(N)C(=S)CS.FP	57.1 ± 0.6
F.N/C(C=P)=C(/S)CS	63.6 ± 0.6
NC(=C=CS)CPF.S	87.2 ± 0.7


**C=NSC1(C)CN1C**
C=NSC(C)/C=N\C	58.3 ± 0.6
C/N=C(\C)CCN=S	58.6 ± 0.6
C=C1CN1C.CN=S	68.1 ± 0.6


**C=CNN(C)C(C)(S)Cl**
C=CN/[N+](C)=C(\C)S.[Cl-]	10.2 ± 0.7
C=CNN(C)C(C)=S.Cl	14.4 ± 0.6
C[C@@H]1NN(C)[C@](C)(Cl)S1	32.5 ± 0.6
C/C=N/N(C)C(C)(S)Cl	33.5 ± 0.7
C=NC(C)(S)Cl.CC=N	46.5 ± 0.7


**O=COCc1osc(=S)c1S**
O=COCC(=O)C(S)=C1SS1	16.2 ± 0.8
O=CSc1c(CO)osc1=S	50.1 ± 0.8
C=C1OSC(=S)C1=S.O=CO	50.5 ± 0.8
C=C1OSC(=S)C1(S)OC=O	58.2 ± 0.8
S=C1SOC2(COCO2)C1=S	58.5 ± 0.8
C=C1OSC(=S)C1S.O=C=O	63.3 ± 0.8


**BC(=C)S.CC(C)C(O)S**
CC(C)C(O)SCC1[BH2-][SH+]1	34.0 ± 0.7
CC(C)C(S)OCC1[BH2-][SH+]1	39.5 ± 0.7


**CCSSC(C)C=O**
CC(=S)C=O.CCS	60.0 ± 0.6
CCSS/C(C)=C\O	68.2 ± 0.6
CC(S)C=O.CC=S	75.6 ± 0.6


**C#CC(/C=C/C)(CCF)ON**
C#C/C(=C\CC)CCF.N=O	38.5 ± 0.8
C=C[C@@H]1C(=C)[C@]1(CCF)ON	58.3 ± 0.8
C=C=C(/C=C/C)ON.C=CF	61.1 ± 0.8
C/C=C/[C@@]12C[C@H](F)C[C-]1[O+]2N	82.1 ± 2.1


**C=C[C@@](S)(Cl)[C@H](N)CF**
C=CC(=S)C(N)CF.Cl	36.8 ± 0.7
C[C@@H]1S[C@]1(Cl)[C@H](N)CF	55.2 ± 0.6
C/C=C(\S)Cl.N=CCF	55.4 ± 0.6
C=CC(S)(Cl)C(=C)N.F	67.4 ± 0.6


**CC(=O)SC#N.CC12NC1=C2F**
CC(=O)SC(=N)[C@@]1(F)C2=N[C@]21C	14.3 ± 0.8
C.CC12C(F)=C1N2C(=O)SC#N	79.5 ± 0.8


**CCN(C)C(C)(N)S**
CCN(C)C(C)=N.S	19.9 ± 0.6
CCN(C)C(C)([NH3+])[S-]	32.4 ± 0.6
CCN(C)C(C)=S.N	34.8 ± 0.6
C=C(S)N(C)CC.N	73.8 ± 0.6


**CC(=N)C(C)=N.N[C@@]1(F)O[C@@H]1Cl**
CC(=N)[C-](C)/[NH+]=C\Cl.NC(=O)F	42.8 ± 0.8
CC(=N)[C@@](C)(N)N[C@@]1(F)O[C@@H]1Cl	43.1 ± 0.8
C/C(N)=C(\C)NN[C@@]1(F)O[C@@H]1Cl	46.8 ± 0.8